Lowest calculated barriers found (gas phase, electronic energies; reactants and products apart; closed-shell steps only)

product, barrier, reaction energy (kcal/mol)

O=C=CCCc1ccccc1
C=CC(=O)C1C=CC=CC1=C	53.7 ± 0.5	+26.1 ± 0.5  ([3,3] sigmatropic shift)
O=C[C@H]1C[C@@H]1c1ccccc1	58.9 ± 2.0	+3.2 ± 0.4
O=C1[C@H]2C=C[C@@H]3C(=C2)CC[C@H]13	60.7 ± 0.4	+23.8 ± 0.5
O=C1[C@H]2C=C[C@@H]3C=C2CC[C@H]13	74.2 ± 0.5	+53.3 ± 0.5

---

CCCC(=C=O)CO
C=C(CCC)C(=O)O	45.9 ± 0.3	-27.7 ± 0.3  ([1,3] shift of a group)
C=O.CCCC#CO	53.0 ± 0.3	+49.2 ± 0.3  (loss of formaldehyde)
O=C1CCCC1CO	60.5 ± 0.3	-24.0 ± 0.3
C=O.CCCC=C=O	61.6 ± 0.3	+19.8 ± 0.3  (loss of formaldehyde)
CCCC1COC1=O	65.2 ± 0.3	-17.2 ± 0.3
OCC1=C(O)CCC1	72.8 ± 0.3	-13.7 ± 0.3

---

CC(=C=O)C(F)(F)F
CC(C(=O)F)=C(F)F	49.6 ± 0.6	-3.4 ± 0.6  ([1,3] shift of a group)
O=C1CC1C(F)(F)F	79.3 ± 0.6	+20.5 ± 0.6
OC1=C(C(F)(F)F)C1	102.1 ± 0.6	+42.6 ± 0.6
CF.O=C=C=C(F)F	110.1 ± 0.6	+53.2 ± 0.6  (loss of fluoromethane)

---

CC(=O)NC(=C=O)Cc1ccccc1
C.O=C=NC(=C=O)Cc1ccccc1	87.7 ± 1.0	+18.4 ± 1.0  (loss of methane)

---

CC(=O)OCC=C=O
C=CC(=O)OC(C)=O	24.1 ± 0.3	-9.3 ± 0.3  ([3,3] sigmatropic shift)
C=C=C=O.CC(=O)O	44.5 ± 0.3	+31.9 ± 0.3  (loss of acetic acid)
CC1OC=CC(=O)O1	64.2 ± 0.4	-8.1 ± 0.3
C=C1OCCC(=O)O1	65.2 ± 0.3	+2.8 ± 0.3
C=O.CC(=O)C=C=O	67.0 ± 0.4	+26.3 ± 0.3  (loss of formaldehyde)
C=C(O)OCC=C=O	74.2 ± 0.3	+27.5 ± 0.3  ([1,3] hydrogen shift)
O=C1CCOC(=O)C1	78.7 ± 0.3	-15.6 ± 0.3

---

N#Cc1ccc(C(=C=O)CC2CO2)cc1
N#Cc1ccc(C(=C=O)CCC=O)cc1	61.1 ± 2.3	-22.7 ± 1.1
CC(=O)CC(=C=O)c1ccc(C#N)cc1	62.3 ± 2.3	-28.3 ± 1.1

---

C=CCC(Br)=C=O
O=C1C[C@H]2C[C@@]12Br	23.3 ± 0.5	-1.3 ± 0.5
C=CCOC#CBr	60.0 ± 0.5	+43.0 ± 0.5  ([3,3] sigmatropic shift)
C=C1CC1(Br)C=O	64.5 ± 0.5	+11.1 ± 0.5
BrC1=C2OCC2C1	67.8 ± 0.5	+51.4 ± 0.5
C#C.C=C(Br)C=O	74.2 ± 0.5	+33.3 ± 0.5  (loss of acetylene)

---

C=CC=C.CC([SiH3])=C=O
C=C[C@H]1CC(=O)[C@]1(C)[SiH3]	25.1 ± 0.7	-18.0 ± 0.6  ([2+2] cycloaddition)
C/C=C\C[SiH2]C(C)=C=O	30.2 ± 0.6	-31.3 ± 0.6  (addition)
CC1([SiH3])CC=CCC1=O	33.0 ± 0.6	-40.1 ± 0.6  ([4+2] cycloaddition)
C/C=C\CCC([SiH3])=C=O	49.4 ± 2.1	-21.2 ± 0.6  (addition)
C/C=C/C[SiH2]C(C)=C=O	50.6 ± 0.7	-31.2 ± 0.6  (addition)

---

C=CC=C.COCCC=C=O
C=C[C@H]1CC(=O)[C@@H]1CCOC	23.6 ± 0.5	-23.1 ± 0.4  ([2+2] cycloaddition)
COCCC1CC=CCC1=O	32.2 ± 0.5	-47.3 ± 0.4  ([4+2] cycloaddition)
C/C=C\CC(C=C=O)COC	47.3 ± 2.1	-23.0 ± 0.4  (addition)

---

C=CC=C.CC(=C=O)P(C)C
CP(C)C1(C)CC=CCC1=O	32.0 ± 0.8	-42.8 ± 0.8  ([4+2] cycloaddition)
C/C=C\CCC(=C=O)P(C)C	48.6 ± 2.1	-21.4 ± 0.8  (addition)

---

C=CC=C.O=C=CCC(=O)O
C=C[C@H]1CC(=O)[C@H]1CC(=O)O	19.3 ± 0.5	-22.4 ± 0.4  ([2+2] cycloaddition)
O=C(O)CC1CC=CCC1=O	30.0 ± 2.0	-49.8 ± 0.4  ([4+2] cycloaddition)

---

C=CC=C.CC(=O)CCC=C=O
C=C[C@H]1CC(=O)[C@H]1CCC(C)=O	17.8 ± 0.5	-24.2 ± 0.5  ([2+2] cycloaddition)
C=CC(C)OC(=C)CCC=C=O	44.0 ± 0.5	-1.2 ± 0.5  (addition)
C=C=CCC(C)(O)CCC=C=O	47.5 ± 0.5	+3.5 ± 0.5  (addition)
C=C=CCOC(C)CCC=C=O	59.0 ± 0.5	+16.1 ± 0.5  (addition)